Easiest reactions found, calculated (gas phase, no zero-point energy)

product, barrier, reaction energy (kcal/mol)

Reactions of CC(C)(N=S)S[Si](C)(N)O
CC1(C)NSO[Si](C)(N)S1	38.3 ± 2.1	-20.9 ± 2.1
CC(C)=NSO[Si](C)(N)S	47.8 ± 2.1	-9.9 ± 2.1
CC1(C)S[Si](C)(N)ON1S	58.8 ± 2.1	17.5 ± 2.1

Reactions of C=C(C)[C@]1(N=O)N[C@@H]1C
C=C(C)C1=[N+]([O-])NC1C	43.0 ± 2.1	0.5 ± 0.6  ([1,2] shift of a group)